Calculated relative energies of isomers, kcal/mol (gas phase, electronic energies; best shapes found; ±0.6 kcal/mol)

isomer,energy
NSC(=S)CCBr,0.0
CC(Br)C(=S)SN,0.8
CC(SN)C(=S)Br,8.1
C/C=C(/SN)SBr,10.2

---

isomer,energy
C=NC([SiH3])(S)CCO,0.0
CN1OCCC1([SiH3])S,24.7
C[NH+]1OCCC1([SiH3])[S-],39.9

---

isomer,energy
C=C1OCC2CNN=C12,0.0
CC1=C2N=NCC2CO1,1.5
C=C1COC(=C)C1N=N,17.8
C#CC1=NNCC1CO,20.3
C=C=C1N=NCC1CO,21.2
C=C1OCC2CN=[NH+][C-]12,23.1
C=C=C1NNCC1C=O,27.3
C=[NH+][N-]C1=CCOC1=C,28.0
C=C1OCC2=C1[N-][NH2+]C2,37.1

---

isomer,energy
C/C=C/CCNC,0.0
C=CCCCNC,2.3
CNCCC1CC1,7.4

---

isomer,energy
COC(=O)C1=NOCC1,0.0
C/C=C(\N=O)C(=O)OC,26.3
C=CC(N=O)C(=O)OC,29.8
COC(=O)C1=CC[OH+][N-]1,59.3
COC1(O)C2=CCON21,76.8

---

isomer,energy
CC/C(C)=N/[SiH3],0.0
C/C=C(\C)N[SiH3],0.1
CC/C(C)=N\[SiH3],0.8

---

isomer,energy
N#CSCCF,0.0
N=C1SC1CF,15.8
FCCC1=NS1,30.7

---

isomer,energy
FC1=CCC(F)O1,0.0
C=CC(F)(F)C=O,8.2
O=C/C(F)=C\CF,12.0
C=C[C@@]1(F)O[C@H]1F,22.3
FC/C=C1/OC1F,37.0

---

isomer,energy
CP(CC(=O)S)/C(O)=C/N,0.0
C=C(S)OC(=O)C(N)PC,16.0
CC(=S)O[C@@]1(O)[C@H](N)P1C,20.4
C=C(S)O[C@@]1(O)[C@H](N)P1C,38.2

---

isomer,energy
CC1=NC(C#N)CO1,0.0
C=CN=C=NC(C)=O,15.6
CC1=NC2=NC2CO1,49.0
C=C1NC2=NC2CO1,63.1